Calculated reactions, lowest barriers found (gas phase, electronic energies; reactants and products apart; closed-shell steps only; machine-learned potential)

Reactions of C/N=N\C#CCl.C=C(C)c1nnon1
- C=NN(C#CCl)CC(C)c1nnon1: barrier 38 ± 1 kcal/mol, energy change -25 ± 1 kcal/mol

Reactions of CSC[C@@H](Br)[C@H](N)CN
- Br.CS/C=C/C(N)CN: barrier 52 ± 1 kcal/mol, energy change 22 ± 1 kcal/mol
- CSC[C-](Br)C([NH3+])CN: barrier 70 ± 1 kcal/mol, energy change 58 ± 1 kcal/mol
- C=C(N)C(Br)CSC.N: barrier 78 ± 1 kcal/mol, energy change 12 ± 1 kcal/mol
- C=N.CSCC(Br)CN: barrier 106 ± 1 kcal/mol, energy change 24 ± 1 kcal/mol
- CSCCBr.N=CCN: barrier 107 ± 1 kcal/mol, energy change 21 ± 1 kcal/mol

Reactions of CC[C@@](O)(OC)[C@H]1C[C@H]1C
- CC1CC1.CCC(=O)OC: barrier 75 ± 1 kcal/mol, energy change -3 ± 1 kcal/mol
- CC.COC(=O)[C@H]1C[C@H]1C: barrier 78 ± 1 kcal/mol, energy change -6 ± 1 kcal/mol

Reactions of C=C(Cl)N1C=C1.N=C(CS)CCl
- C=C(Cl)N1C=CNC1(CS)CCl: barrier 12 ± 2 kcal/mol, energy change -83 ± 1 kcal/mol
- CC(Cl)(N/C(=C\S)CCl)N1C=C1: barrier 37 ± 1 kcal/mol, energy change -22 ± 1 kcal/mol